Calculated reaction path (electronic energies, gas phase; machine-learned potential, ±3 kJ/mol)

O=C(O)CN[O-] → [O-]C1(O)CNO1 (ring closure (ring of 4))

Start (Å)
C -0.2 -0.5 0.8
N -1.5 -0.0 0.4
O -1.6 -0.4 -1.0
C 0.8 -0.2 -0.3
O 1.7 -0.9 -0.8
O 0.9 1.2 -0.6
H -0.2 -1.6 0.8
H 0.1 -0.1 1.7
H -1.4 1.0 0.3
H 1.5 1.3 -1.3

Saddle point (Å), 1 kJ/mol above the start
C -0.2 -0.5 0.8
N -1.5 -0.0 0.3
O -1.3 -0.4 -1.1
C 0.7 -0.2 -0.4
O 1.6 -0.9 -0.9
O 0.9 1.2 -0.5
H -0.2 -1.6 0.9
H 0.1 -0.0 1.7
H -1.4 1.0 0.4
H 1.5 1.2 -1.3

Product (Å), -11 kJ/mol from the start
C -0.2 -0.5 0.9
N -1.5 -0.1 0.3
O -0.9 -0.3 -1.0
C 0.5 -0.2 -0.5
O 1.4 -1.0 -1.0
O 0.9 1.2 -0.5
H -0.2 -1.6 1.1
H 0.2 0.1 1.7
H -1.5 0.9 0.4
H 1.5 1.2 -1.2

Changing bonds at start, saddle and product (Å; atoms numbered as listed): O3-C4 2.54, 2.15, 1.58


C/C(S)=C1\N=COCCO1 → C=CO/C=N\C(=O)C(C)S

Start (Å)
C 1.5 0.4 2.2
C 1.2 -0.4 0.9
S 2.5 -1.2 0.1
C -0.0 -0.5 0.4
N -1.1 0.1 1.0
C -2.2 0.4 0.4
O -2.4 0.5 -0.9
C -1.2 0.7 -1.7
C -0.5 -0.6 -1.9
O -0.2 -1.3 -0.7
H 0.6 0.7 2.7
H 2.1 -0.3 2.9
H 2.1 1.3 2.0
H 3.5 -0.5 0.7
H -3.1 0.7 0.9
H -1.5 1.1 -2.7
H -0.6 1.4 -1.2
H -1.0 -1.3 -2.5
H 0.5 -0.4 -2.4

Saddle point (Å), 204 kJ/mol above the start
C 1.2 0.9 1.8
C 1.1 -0.2 0.7
S 2.5 -0.7 -0.1
C 0.0 -1.1 0.5
N -1.2 -0.8 1.1
C -2.0 0.1 0.6
O -1.9 0.8 -0.6
C -0.7 0.6 -1.4
C -0.8 -0.6 -2.2
O 0.1 -2.1 -0.2
H 0.2 1.1 2.1
H 1.8 0.5 2.6
H 1.6 1.8 1.4
H 3.3 0.4 0.2
H -3.0 0.3 1.0
H -0.5 1.5 -1.9
H 0.2 0.5 -0.6
H -1.4 -1.4 -2.0
H -0.0 -0.7 -3.0

Product (Å), 1 kJ/mol from the start
C 1.4 0.4 2.1
C 1.1 0.2 0.6
S 2.4 -0.5 -0.3
C -0.1 -0.8 0.5
N -1.3 -0.3 0.9
C -2.2 0.3 0.3
O -2.3 0.7 -1.0
C -1.2 0.5 -1.9
C -0.9 -0.7 -2.3
O 0.1 -2.0 0.3
H 0.5 0.8 2.6
H 1.7 -0.5 2.5
H 2.2 1.2 2.2
H 3.2 0.7 -0.2
H -3.1 0.6 0.8
H -0.7 1.4 -2.1
H 0.7 1.1 0.2
H -1.4 -1.6 -2.1
H -0.0 -0.8 -3.0

Bond lengths, start to saddle to product (Å; atoms in order): C8-H17 1.09, 1.18, 2.86; C9-O10 1.42, 2.64, 3.07; C2-H17 3.31, 1.73, 1.09


NCC(=S)CSC(N)P → N=CP.NCC(=S)CS

Start (Å)
N 0.8 1.0 -1.8
C 0.3 1.9 -0.8
C 1.1 1.8 0.5
S 1.7 3.1 1.3
C 1.2 0.4 1.1
S -0.4 -0.2 1.7
C -0.6 -1.7 0.7
N -0.9 -1.5 -0.7
P -1.9 -2.7 1.7
H 1.8 1.2 -2.1
H 0.3 1.0 -2.6
H -0.7 1.7 -0.6
H 0.4 3.0 -1.1
H 1.5 -0.3 0.3
H 2.0 0.4 1.9
H 0.3 -2.2 0.8
H -0.2 -0.9 -1.1
H -1.8 -1.1 -0.8
H -2.3 -3.4 0.5
H -2.9 -1.7 1.5

Saddle point (Å), 170 kJ/mol above the start
N 0.7 1.0 -1.6
C 0.3 2.0 -0.7
C 1.0 1.8 0.7
S 1.6 3.2 1.3
C 1.0 0.5 1.3
S -0.7 0.1 2.0
C -0.5 -2.1 0.0
N -0.9 -1.2 -0.7
P -1.5 -2.9 1.4
H 1.7 1.0 -1.7
H 0.4 1.2 -2.6
H -0.8 1.8 -0.5
H 0.4 3.0 -1.0
H 1.3 -0.2 0.6
H 1.7 0.5 2.1
H 0.5 -2.5 -0.1
H -0.2 -0.6 -1.3
H -1.7 -0.7 -0.5
H -1.9 -4.0 0.5
H -2.7 -2.1 1.1

Product (Å), 64 kJ/mol from the start
N 1.0 1.0 -1.5
C 0.3 2.0 -0.7
C 0.9 2.2 0.6
S 1.8 3.5 1.0
C 0.7 1.1 1.6
S -1.0 1.0 2.2
C -0.5 -2.6 -0.3
N -0.7 -1.4 -0.3
P -1.6 -3.8 0.6
H 1.9 1.3 -1.6
H 0.6 0.9 -2.4
H -0.8 1.7 -0.6
H 0.3 3.0 -1.3
H 0.9 0.1 1.1
H 1.3 1.3 2.5
H 0.4 -3.0 -0.8
H 0.0 -0.8 -0.8
H -1.4 0.1 1.2
H -1.7 -4.7 -0.4
H -2.8 -3.1 0.3

Bond lengths, start to saddle to product (Å; atoms in order): S6-C7 1.84, 2.97, 4.41; N8-H18 1.01, 1.02, 2.27; S6-H18 3.03, 2.73, 1.34